Calculated reactions (gas phase, no zero-point energy; relative to separate molecules; products apart, ions in contact; closed-shell steps only; from a machine-learned potential)

reactant: COC(C1=C([O:2][CH3:3])C1)=[O:1]
product: COC(=C1CC1=[O:2])[O:1][CH3:3]
bonds: broken O2-C3; formed O1-C3
barrier: 62.7 ± 0.5 kcal/mol
reaction energy: 7.5 ± 0.4 kcal/mol

reactant: COC1=C(C(OC)=[O:1])[CH2:2]1
product: COC1=[CH:2]C/1=C(/OC)[OH:1]
bonds: broken C2-H3; formed O1-H3
barrier: 63.8 ± 0.4 kcal/mol
reaction energy: 39.3 ± 0.4 kcal/mol

reactant: C[O:1][C:2](=O)C1=C([O:3][CH3:4])C1
product: C[O:1][CH3:4].O=[C:2]=C1CC1=[O:3]
bonds: broken O1-C2, O3-C4; formed O1-C4
barrier: 74.0 ± 0.4 kcal/mol
reaction energy: 23.5 ± 0.4 kcal/mol

reactant: COC1=C([C:3](=O)[O:2][CH3:1])C1
product: COC1=C([CH:3]=O)C1.[CH2:1]=[O:2]
bonds: broken C1-H4, O2-C3; formed C3-H4
barrier: 85.7 ± 0.4 kcal/mol
reaction energy: 34.1 ± 0.4 kcal/mol

---

reactant: FC(F)(F)C[SH:1].[N+](#[CH:2])[O-:3]
product: FC(F)(F)C[S:1]/[CH:2]=N\[OH:3]
bonds: broken S1-H4; formed S1-C2, H4-O3
barrier: 17.6 ± 0.6 kcal/mol
reaction energy: -30.6 ± 0.6 kcal/mol

reactant: FC(F)(F)[CH2:1]S.[O-][N+]#[CH:2]
product: FC(F)(F)[CH:1]=[SH+].[O-]N=[CH2:2]
bonds: broken C1-H3; formed H3-C2
barrier: 41.4 ± 2.1 kcal/mol
reaction energy: 38.9 ± 2.1 kcal/mol

reactant: C#[N+:2][O-:3].FC(F)(F)C[SH:1]
product: C#[N:2].FC(F)(F)C[SH:1]=[O:3]
bonds: broken N2-O3; formed S1-O3
barrier: 52.3 ± 0.6 kcal/mol
reaction energy: -24.0 ± 0.6 kcal/mol

reactant: FC(F)(F)C[SH:1].[CH:2]#[N+:3][O-:4]
product: FC(F)(F)C[SH+:1]/[N:3]=[CH:2]/[O-:4]
bonds: broken N3-O4; formed S1-N3, C2-O4
barrier: 75.8 ± 2.1 kcal/mol
reaction energy: -27.3 ± 0.6 kcal/mol